Addition: 15 computed examples (gas phase, electronic energies; relative to separate molecules; closed-shell steps only; ±0.8 kcal/mol)

barrier, reaction energy in kcal/mol
C1=CC2=C(CC2)O1.O=C1NSN(S)NO1 | O=c1[nH]sn(S[C@@]23C=CO[C@@H]2CC3)[nH]o1 | 22.8 | -43.6
N#CCc1ccc(C(F)(F)F)cc1.[CH2-][S+](C)C | C[S+](C)[CH-]N[C]Cc1ccc(C(F)(F)F)cc1 | 93.9 | 31.2
NC(=O)C(O)=S.O=C(O)CBr | NC(O)(OC(=O)CBr)C(O)=S | 13.6 | 10.4
CCSO.N=C([SiH3])CO | CCSOC(N)([SiH3])CO | 31.5 | -11.5
NC1OC=C1F.NCC(F)C=O | NC[C@@H](F)[C@H](O)[C@@H]1OC(N)=C1F | 37.3 | -19.5
F/C=C/C1CC1.S=C1CC1CBr | FC(CC1CC1)SC1=C(CBr)C1 | 38.5 | -11.5
CC(C)([SiH3])P.CN/C=C/CS | CNC(CCS)[SiH2]C(C)(C)P | 58.5 | -21.1
CC(O)(F)ON.CC(P)C#N | C[C@@H](P)C(=N)C[C@@](O)(F)ON | 91.8 | -4.4
C[C@@]1(Cl)[C@@H]2C[C@@H]21.N/C=C\C=C\O | C[C@@]1(Cl)[C@@H]2C[C@@]21[C@H](N)/C=C\CO | 57.2 | -13.2
O=C(Br)SCO.S/C=N/CCCl | OCS[C@@](O)(Br)[C@H](Cl)C/N=C/S | 87.3 | -3.0
C/C=C\CC=O.O=C1CC=CP1 | C=C[C@@H](CC=O)[C@H]1CCC(=O)P1 | 35.1 | -21.0
NC(S)=C=C=S.O=CC(F)CO | NC(=S)C(=C=S)[C@@H](O)[C@H](F)CO | 2.1 | -35.9
CC(=S)P(F)F.Clc1nnn[nH]1 | CC(Sn1nnnc1Cl)P(F)F | 65.6 | -10.5
N=CC(=O)F.OC1OC=NP1 | [O-]/C(F)=C\[NH2+]P1N=COC1O | 13.8 | -5.2
C/C(S)=C\P.CC(=S)N1CN1 | CC(=S)[C@@H](P)S[C@@H](C)N1CN1 | 23.8 | -15.4